Calculated reaction path (electronic energies, gas phase; ±0.06 eV)

CSSCc1ccco1 → CS[C@@H]1C=C[C@@]2(CS2)O1

Start (Å)
C -1.71 0.23 0.97
S -0.76 1.43 1.98
S 0.07 2.65 0.60
C 1.62 1.82 0.19
C -0.88 -0.60 0.07
C -0.16 -1.74 0.25
C 0.49 -2.00 -1.00
C 0.11 -1.00 -1.83
O -0.72 -0.14 -1.20
H -2.21 -0.40 1.71
H -2.46 0.77 0.41
H 2.10 2.44 -0.56
H 2.25 1.76 1.07
H 1.44 0.83 -0.22
H -0.09 -2.31 1.16
H 1.14 -2.83 -1.24
H 0.33 -0.78 -2.86

Saddle point (Å), 2.89 eV above the start
C -0.35 0.80 1.95
S -1.89 1.31 1.15
S -1.00 0.32 -2.48
C -0.15 1.85 -2.10
C 0.08 -0.39 1.17
C -0.39 -1.67 1.10
C 0.40 -2.33 0.11
C 1.28 -1.41 -0.35
O 1.10 -0.22 0.28
H -0.53 0.54 2.99
H 0.40 1.57 1.87
H 0.83 1.62 -1.68
H -0.72 2.37 -1.34
H -0.04 2.47 -2.99
H -1.20 -2.07 1.67
H 0.32 -3.35 -0.22
H 2.06 -1.44 -1.08

Product (Å), +0.90 eV from the start
C -0.69 0.77 2.54
S -2.07 1.14 1.40
S -0.14 -0.21 -2.16
C 0.97 1.15 -2.58
C -0.58 0.04 1.27
C -0.83 -1.40 1.08
C -0.13 -1.81 0.02
C 0.60 -0.64 -0.56
O 0.45 0.39 0.42
H -0.96 0.22 3.43
H 0.01 1.58 2.67
H 2.00 0.81 -2.64
H 0.87 1.95 -1.85
H 0.65 1.52 -3.56
H -1.51 -1.97 1.69
H -0.13 -2.79 -0.43
H 1.67 -0.79 -0.70

Changing bonds at start, saddle and product (Å; atoms numbered as listed): S2–S3 2.03, 3.86, 4.27; S2–C5 2.79, 2.60, 1.85; S3–C8 4.40, 3.56, 1.81